Calculated reactions, lowest barriers found (gas phase, electronic energies; products apart; closed-shell steps only; machine-learned potential, ±0.5 kcal/mol)

product, barrier, reaction energy (kcal/mol)

From CC(CO)COBr
C=C(C)COBr.O	71	+12  (loss of water)
C=O.CCCOBr	95	+20  (loss of formaldehyde)